Computed activation energies (electronic energies, gas phase; relative to separate molecules; closed-shell steps only; machine-learned potential)

Start: C=C=C(N)NO.CNPC(C)=O

| product | barrier (kcal/mol) |
|---|---|
| CN/P=C(/C)O/C(C)=C(\N)NO | 27 ± 1 |

* * *

Start: CCC1(CCl)C(C)=C1C#CCl

| product | barrier (kcal/mol) |
|---|---|
| CC/C(=C/Cl)C(C)=C=C=CCl | 40 ± 1 |
| C/C=C(/CCl)C(C)=C=C=CCl | 40 ± 1 |
| C/C=C(\CCl)C(C)=C=C=CCl | 41 ± 1 |
| CC1=C2/C(=C\Cl)CCC12CCl | 68 ± 2 |
| C/C=C(C#CCl)\C(=C\Cl)CC | 70 ± 1 |

* * *

Start: COC=C=C(S)C1CC1

| product | barrier (kcal/mol) |
|---|---|
| CO/C=C/C(=S)C1CC1 | 42 ± 1 |
| C#CC(=S)C1CC1.CO | 44 ± 1 |
| CO/C=C1\CCC=C1S | 52 ± 1 |
| C/C(C=O)=C(\S)C1CC1 | 64 ± 1 |
| C1=CC1.COCC#CS | 79 ± 1 |

* * *

Start: C[C@H]1[C@H](F)N1C.Cc1n[nH][nH]n(N=S)o1

| product | barrier (kcal/mol) |
|---|---|
| CN[C@@H](F)[C@H](C)n1nc(C)on(N=S)[nH]1 | 58 ± 2 |